Substituent effects on [R]NC(=S)NCF ([1,3] hydrogen shift), computed (electronic energies, gas phase; closed-shell steps only; lowest routes found; ±3 kJ/mol)

R = 2-oxopropyl: CC(=O)CNC(=S)NCF → CC(=O)C[NH2+]/C([S-])=N/CF

| R | barrier relative to R = H (kJ/mol) | reaction energy (kJ/mol) |
|---|---|---|
| 2-oxopropyl | -6 | 106 |
| H | 0 | 125 |
| trimethylsilyl | 3 | 117 |
| formyl | 64 | 190 |
| isopropenyl | -1 | 120 |
(R = H: 205 kJ/mol)